Isomers, calculated energies in kcal/mol (gas phase, electronic energies; best shapes found)

C=C(C=O)CCC(=O)OC  0.0
C=C1CCC(=O)OC1OC  3.1 ± 0.4
C=C(CCC=O)C(=O)OC  3.4 ± 0.4
CO[C@H]1OC(=O)[C@H]2C[C@@]12C  3.8 ± 0.4
CO/C=C1\CCC(=O)OC1  7.3 ± 0.4
C=C1CC=C(O)OC1OC  21.8 ± 0.4
C=C(CC=C=O)C(O)OC  32.5 ± 0.4

---

CSN1CCC(C)(C)C1  0.0
CCCC(C)(C)/C=N/S  4.2 ± 2.1
CCCC(C)(C)CN=S  21.8 ± 2.1
CCC1[NH+]([S-])CC1(C)C  21.9 ± 2.1

---

ONCC1=NS1  0.0
NSC1=CNO1  2.1 ± 0.4
C1NOC12NS2  4.3 ± 0.4
SNC1=CNO1  8.3 ± 0.4

---

COC(=O)C(=N)F  0.0
COC(=N)C(=O)F  0.3 ± 0.5
COC(=O)N[C]F  29.3 ± 0.5